Computed reactions, easiest found (gas phase, no zero-point energy; products apart; closed-shell steps only)

reaction, barrier, reaction energy (kJ/mol)
COc1ccc(CN)o1>>CC1C=C(CN)OC1=O  211 ± 9  -96 ± 3
COc1ccc(CN)o1>>COC(=O)/C=C\C=C/N  277 ± 3  -48 ± 3
COc1ccc(CN)o1>>COC(=O)C=C=CCN  321 ± 3  41 ± 3
COc1ccc(CN)o1>>COC1C=C/C(=C/N)O1  337 ± 3  25 ± 3
COc1ccc(CN)o1>>C=N.COc1ccco1  352 ± 9  106 ± 3
N#Cc1ccco1>>[C-]#[N+]c1ccco1  245 ± 2  97 ± 2
N#Cc1ccco1>>N#CC1=CC[C]O1  305 ± 2  251 ± 2
N#Cc1ccco1>>N#CC=C=CC=O  394 ± 2  125 ± 2
N#Cc1ccco1>>C=C=CC(=O)C#N  395 ± 2  128 ± 2
NC(=O)c1ccc(N)o1>>N=C(O)c1ccc(N)o1  191 ± 3  48 ± 3
NC(=O)c1ccc(N)o1>>N=C([O-])C1C=CC(=[NH2+])O1  283 ± 3  168 ± 3
NC(=O)c1ccc(N)o1>>NC(=O)C=C=CC(N)=O  316 ± 3  60 ± 3
NC(=O)c1ccc(N)o1>>N=C1C=C/C(=C(\N)O)O1  332 ± 3  94 ± 3
NC(=O)c1ccc(N)o1>>N=C1CC=C(C(N)=O)O1  344 ± 3  25 ± 3
NC(=O)c1ccc(N)o1>>N=C=CCC(=O)C(N)=O  373 ± 3  107 ± 3
NC(=O)c1ccc(N)o1>>NC1(N)C=CC(=C=O)O1  378 ± 3  188 ± 3
COc1ccc(-c2ccncc2)o1>>CO/C(=C\C=C=O)c1ccncc1  323 ± 4  78 ± 4
CC(=O)Cc1ccc(CC(=O)O)o1>>CC(=O)Cc1ccc(C=C(O)O)o1  296 ± 2  96 ± 2
CC(=O)Cc1ccc(CC(=O)O)o1>>CC(=O)CC(=O)/C=C\C=C\C(=O)O  310 ± 2  60 ± 2
FC(F)(F)c1ccc(-c2ccc(S)o2)cc1>>O=C(/C=C\C=S)c1ccc(C(F)(F)F)cc1  197 ± 5  69 ± 5
Fc1ccc(-c2ccncc2)o1>>O=C(F)C=C=Cc1ccncc1  308 ± 4  48 ± 4
Fc1ccc(-c2ccncc2)o1>>Fc1ccc(C2=C=CN=CC2)o1  489 ± 4  308 ± 4
CC(=O)Nc1ccco1>>C/C(O)=N\c1ccco1  181 ± 3  40 ± 3
CC(=O)Nc1ccco1>>C=C(O)Nc1ccco1  298 ± 3  110 ± 3
CC(=O)Nc1ccco1>>C=C=O.Nc1ccco1  328 ± 3  162 ± 3
CC(=O)Nc1ccco1>>C=C=O.N=C1CC=CO1  340 ± 3  180 ± 3
CC(=O)Nc1ccco1>>CC(=O)/N=C1/CC=CO1  342 ± 3  53 ± 3
CC(=O)Nc1ccco1>>CC(=O)O/C=C\C=C=N  352 ± 3  126 ± 3
CC(=O)Nc1ccco1>>C.O=C=Nc1ccco1  355 ± 3  65 ± 3
CC(=O)Nc1ccco1>>CC(=O)N=C=CCC=O  411 ± 3  138 ± 3
N#Cc1ccc([SiH3])o1>>N#CC1=[O+]C([SiH2-])C=C1  299 ± 2  184 ± 2
N#Cc1ccc([SiH3])o1>>N#CC1=CC=C[SiH2]O1  338 ± 3  -108 ± 2
N#Cc1ccc([SiH3])o1>>N#CC(=O)C=C=C[SiH3]  357 ± 2  116 ± 2
N#Cc1ccc([SiH3])o1>>N#C[C-]1C=CC(=[SiH2])[OH+]1  385 ± 2  382 ± 2
OCCc1ccc(Br)o1>>C=C1CC=C(Br)O1.C=O  220 ± 3  152 ± 3
OCCc1ccc(Br)o1>>C=Cc1ccc(Br)o1.O  293 ± 3  41 ± 3
OCCc1ccc(Br)o1>>C=C1C=CC(Br)O1.C=O  311 ± 3  118 ± 3
OCCc1ccc(Br)o1>>O=C(C=C=CBr)CCO  377 ± 3  101 ± 3
OCCc1ccc(Br)o1>>BrC12CC=C(CCO1)O2  386 ± 3  135 ± 3
OCCc1ccc(Br)o1>>C=O.Cc1ccc(Br)o1  394 ± 3  79 ± 3
CS(=O)c1ccc([SiH3])o1>>[CH2-][S+](O)c1ccc([SiH3])o1  215 ± 3  121 ± 3
CS(=O)c1ccc([SiH3])o1>>CS(=O)C1C=CC(=[SiH2])O1  312 ± 3  129 ± 3
CS(=O)c1ccc([SiH3])o1>>CS(=O)C1=CC=C[SiH2]O1  320 ± 3  -124 ± 3
CS(=O)c1ccc([SiH3])o1>>C[S+]1[C-]=CC(C(=O)[SiH3])O1  391 ± 3  220 ± 3
CS(=O)c1ccc([SiH3])o1>>CSC1=CC([SiH3])(C=O)O1  449 ± 3  67 ± 3
Fc1ccc(-c2ccco2)cc1>>C=C=CC(=O)c1ccc(F)cc1  384 ± 4  119 ± 4